Computed reactant, transition state and product (gas phase, no zero-point energy; ±0.5 kcal/mol)

C/C(=N/O)C1C[OH+]1 → C/C(=C/CO)N=[OH+] (ring opening)

15
reactant, positions in Å
C -0.5 -0.2 0.6
C -1.1 0.4 1.8
N -0.4 -1.5 0.5
O 0.2 -1.9 -0.7
C -0.0 0.8 -0.4
C 1.3 0.8 -1.0
O 0.2 0.3 -1.8
H -2.0 0.9 1.6
H -0.4 1.1 2.3
H -1.3 -0.4 2.5
H 0.2 -0.8 -1.7
H 0.1 -2.8 -0.7
H -0.6 1.7 -0.5
H 2.0 0.0 -0.7
H 1.7 1.7 -1.5

15
transition state, 15 kcal/mol above the reactant
C -0.4 -0.0 0.7
C -1.3 0.4 1.9
N -0.2 -1.4 0.7
O 0.5 -1.8 -0.3
C 0.2 0.9 -0.1
C 1.0 0.6 -1.4
O 0.0 0.1 -2.3
H -2.2 0.9 1.5
H -0.7 1.2 2.5
H -1.5 -0.4 2.5
H 0.1 -0.9 -2.4
H 0.6 -2.8 -0.2
H 0.0 1.9 0.1
H 1.8 -0.1 -1.2
H 1.4 1.5 -1.8

15
product, 11 kcal/mol relative to the reactant
C -0.4 -0.1 0.8
C -1.3 0.6 1.8
N -0.6 -1.4 0.6
O 0.3 -2.0 0.0
C 0.4 0.7 -0.0
C 0.9 0.5 -1.4
O 0.3 -0.6 -2.0
H -2.1 1.2 1.4
H -0.7 1.3 2.4
H -1.7 -0.1 2.5
H 0.6 -0.6 -3.0
H 0.0 -2.9 -0.1
H 0.7 1.7 0.4
H 2.0 0.4 -1.3
H 0.8 1.4 -1.9

Changing bonds at start, saddle and product (Å; atoms numbered as listed): C5–O7 1.51, 2.30, 2.41